Reactions found by calculation (gas phase, no zero-point energy; products apart; machine-learned potential, ±0.03 eV)

C[N:1]1C(ON)=C=[N:4][CH2:3][CH2:2]1>>C/[N:1]=C(/C#[N:4])ON.[CH2:2]=[CH2:3]
broken N1–C2, C3–N4
ΔE = -0.73 eV, barrier 1.37 eV

C[N:1]1[CH2:2][CH2:3]N=C=[C:4]1ON>>C[N:1]=[CH2:2].NO[C:4]#CN=[CH2:3]
broken N1–C4, C2–C3
ΔE = 1.54 eV, barrier 2.03 eV